Calculated relative energies of isomers, eV (gas phase, electronic energies; best shapes found; machine-learned potential, ±0.02 eV)

| isomer | energy |
|---|---|
| C=C(C)C1(C)CCCC1=O | 0.00 |
| C=C1CO[C@H]2CCC[C@@]12C | 0.27 |
| C[C@@]12CO[C@H]3[C@@H]1CC[C@]32C | 0.69 |

| isomer | energy |
|---|---|
| CC1(S)CNC1=O | 0.00 |
| C=C(CN)C(=O)S | 0.27 |
| CC1(C(=O)S)CN1 | 0.56 |
| CC1(C(O)=S)CN1 | 0.68 |
| C=N/C(C)=C(\O)S | 0.72 |
| C=[NH+]/C(C)=C(\[O-])S | 0.80 |
| C[C@]12CN1[C@@]2(O)S | 1.95 |

| isomer | energy |
|---|---|
| O=C1CSC(F)C1=O | 0.00 |
| O=C(C=S)C(=O)CF | 0.80 |
| O=C(CF)C(O)=C=S | 0.86 |
| O=C(C=S)/C(O)=C\F | 0.97 |
| O=C1/C(=C/F)OC1S | 1.36 |
| O=C(CF)C12[CH-][S+]1O2 | 1.62 |

| isomer | energy |
|---|---|
| CN([SiH]=S)C(C)(C)N | 0.00 |
| CN1[SiH2]SCC1(C)N | 0.04 |
| CS[SiH2]N(C)C(C)=N | 0.13 |
| CN[SiH2]SCC(C)=N | 0.39 |

| isomer | energy |
|---|---|
| CC(=C=O)C(=O)C(C)F | 0.00 |
| COC(=O)C#CC(C)F | 1.14 |
| COC(=C=C=O)C(C)F | 1.32 |

| isomer | energy |
|---|---|
| CNC(=O)OCOC | 0.00 |
| CNC1(O)COCO1 | 0.65 |
| C/N=C(/O)OCOC | 0.86 |
| COCOC(=N)OC | 1.04 |
| COCOC1(O)CN1 | 1.94 |

| isomer | energy |
|---|---|
| C=C1C=C(C)[SiH2]C1 | 0.00 |
| C=C1C=C(C)C[SiH2]1 | 0.02 |
| CC1=CC(C)=[SiH]C1 | 0.93 |
| CC12C=C(C[SiH2]1)C2 | 3.07 |

| isomer | energy |
|---|---|
| C/C(CN)=C(\CN)CO | 0.00 |
| C[C@H](CN)[C@@]1(CN)CO1 | 0.40 |
| C[C@H](CN)[C@]1(CO)CN1 | 0.41 |

| isomer | energy |
|---|---|
| CC(=S)/C(C(=O)S)=C(\N)O | 0.00 |
| CC(=S)C(C(=N)O)C(=O)S | 0.72 |
| CC1=C(C(=O)S)C(O)NS1 | 0.87 |
| CC1=C(C(O)=S)C(O)NS1 | 0.91 |
| C/C(SN)=C(/C=O)C(=O)S | 1.30 |
| CC(=C=C(O)S)SNC=O | 2.05 |
| CC1=C2[C@H](NS1)O[C@]2(O)S | 2.60 |

| isomer | energy |
|---|---|
| C[C@H]1CNC[C@](O)(F)C1 | 0.00 |
| CNCC(C)CC(=O)F | 0.23 |
| CC(C)CNCC(=O)F | 0.31 |
| C=NCC(O)(F)CCC | 0.76 |
| C[C-]1C[NH2+]CC(O)(F)C1 | 2.96 |